Calculated reactions, lowest barriers found (gas phase, electronic energies; reactants and products apart; from a machine-learned potential, ±0.6 kcal/mol)

reaction, barrier, reaction energy (kcal/mol)
CN(C)C(=O)O.COC(C)C=O >> CO[C@@H](C)[C@@H](O)OC(=O)N(C)C  7  -14
CN(C)C(=O)O.COC(C)C=O >> CO/C(C)=C\OC(O)(O)N(C)C  42  +17
C/C(=C\Cl)C(Cl)BO >> C/C(=C\Cl)CB(O)Cl  33  -36
C/C(=C\Cl)C(Cl)BO >> B=O.C/C(=C\Cl)CCl  38  +13
C/C(=C\Cl)C(Cl)BO >> C[C@@]1(CCl)B(O)[C@H]1Cl  55  +20
C/C(=C\Cl)C(Cl)BO >> C/C(=C\Cl)CB=O.Cl  56  -2
C/C(=C\Cl)C(Cl)BO >> C[C@@H]1[C@H](Cl)BO[C@H]1Cl  77  -6
C[C@@]1(O)C[C@@H](Cl)N=CO1 >> CC(=O)CC(Cl)NC=O  37  -9
C[C@@]1(O)C[C@@H](Cl)N=CO1 >> CC(=O)CC(Cl)/N=C\O  47  +4
C[C@@]1(O)C[C@@H](Cl)N=CO1 >> CC1(O)C=CN=CO1.Cl  49  +17
C[C@@]1(O)C[C@@H](Cl)N=CO1 >> C=C(C)O.O=C/N=C/Cl  50  +38
C[C@@]1(O)C[C@@H](Cl)N=CO1 >> C=C(C)O.O=C/N=C\Cl  51  +36
C[C@@]1(O)C[C@@H](Cl)N=CO1 >> C=C(O)CC(Cl)/N=C\O  57  +19
C[C@@]1(O)C[C@@H](Cl)N=CO1 >> C.O=C1CC(Cl)N=CO1  92  +7
C[C@@]1(O)C[C@@H](Cl)N=CO1 >> CC(=O)O/C=N\C(C)Cl  94  +2